Calculated reaction energies (gas phase, no zero-point energy; reactants and products apart; closed-shell steps only; ±0.02 eV)

Reactant: CC(S)(Cl)C1(/N=C\Cl)CC1
Product: CC1(Cl)SC=NC12CC2.Cl
Reaction energy: -0.42 eV

Reactant: C[C@@H](N)[C@@H]1OC1(C)C
Product: CC(C)C(=O)C(C)N
Reaction energy: -0.90 eV

Reactant: C[C@@H](N)[C@@H]1OC1(C)C
Product: C.CC1(C)OC1C=N
Reaction energy: 0.71 eV

Reactant: C/C=N/C(C)=O.C1N[C-]2[S+]3OC123
Product: C/C([O-])=N/C(C)[NH+]1CC23O[S+]2[C-]13
Reaction energy: 0.51 eV

Reactant: COC(S)N1N/C1=C\O
Product: COC(S)/N=C(/N)C=O
Reaction energy: -2.62 eV

Reactant: COC(S)N1N/C1=C\O
Product: COC(S)/N=C(\N)C=O
Reaction energy: -2.88 eV

Reactant: COC(S)N1N/C1=C\O
Product: COC(S)N1[NH2+]/C1=C\[O-]
Reaction energy: 0.97 eV

Reactant: FC1=C2NN2CN1
Product: N=C1[N-]C[NH+]=C1F
Reaction energy: -2.61 eV

Reactant: FC1=C2NN2CN1
Product: FC1=[C-][NH+]=NCN1
Reaction energy: -0.83 eV

Reactant: FC1=C2NN2CN1
Product: FC1=C2[NH2+]N2C[N-]1
Reaction energy: -0.14 eV

Reactant: N#COC(=S)C1CN1
Product: C=[NH+]/C=C(\[S-])OC#N
Reaction energy: -0.01 eV

Reactant: N#COC(=S)C1CN1
Product: N=C=O.S=C=C1CN1
Reaction energy: 0.62 eV

Reactant: N#COC(=S)C1CN1
Product: N#CO/C(S)=C/C=N
Reaction energy: -0.31 eV